Loss of methanethiol, calculated (gas phase, no zero-point energy; products apart; closed-shell steps only; from a machine-learned potential)

(barrier, reaction energy; kcal/mol)
CSC1(C)C=C1N | CC1=CC1=N.CS | 36.0 ± 0.5 | 20.5 ± 0.5
CSC(=N)NC(C)C | CC(C)N=C=N.CS | 58.0 ± 0.6 | 24.2 ± 0.6
CSC1CC(=O)N1 | CS.O=C1CC=N1 | 63.2 ± 0.5 | 35.1 ± 0.5
C=C([C@@](C)(F)Cl)[C@@](C)(N)SC | C=C(C(C)=N)C(C)(F)Cl.CS | 47.8 ± 2.1 | 13.9 ± 0.8
CSC(C)(F)/N=C(\C)Cl | C=C(Cl)/N=C(/C)F.CS | 46.0 ± 0.6 | 21.1 ± 0.6
CSC(=N)NC(C)C | CC(C)NC#N.CS | 65.3 ± 0.6 | 19.8 ± 0.6